Easiest reactions found, calculated (electronic energies, gas phase; reactants and products apart; closed-shell steps only; machine-learned potential)

reaction, barrier, reaction energy (kJ/mol)
C=C(Cl)CNC -> C=C(C)Cl.C=N | 233 ± 2 | 61 ± 2
C=C(Cl)CNC -> C#CCNC.Cl | 292 ± 2 | 136 ± 2
C=C(Cl)CNC -> CN/C=C(/C)Cl | 307 ± 2 | -29 ± 2
C=C(Cl)CNC -> C=C=CNC.Cl | 313 ± 2 | 120 ± 2
C=C(Cl)CNC -> CN1CC1(C)Cl | 321 ± 2 | 33 ± 2
CCC/C(C)=C(/Cl)N=O -> CC/C=C(C)\C(Cl)=N/O | 104 ± 3 | -45 ± 3
CCC/C(C)=C(/Cl)N=O -> C=C(C#[N+][O-])CCC.Cl | 225 ± 3 | 50 ± 3
CCC/C(C)=C(/Cl)N=O -> CC[C@@H]1ON=C(Cl)[C@@H]1C | 234 ± 3 | -90 ± 3
CCC/C(C)=C(/Cl)N=O -> C=C.C=C(C)C(Cl)N=O | 257 ± 3 | 138 ± 3
CCC/C(C)=C(/Cl)N=O -> C=C(C)/C(Cl)=N\OCC | 258 ± 3 | -7 ± 3
CCC/C(C)=C(/Cl)N=O -> C[C@@H]1C[C@H](C)C(Cl)=NO1 | 303 ± 3 | -92 ± 3
C#C/N=C(\C)F.C=CC#CCCl -> C=CC1=C(CCl)C=C=NC1(C)F | 101 ± 4 | -135 ± 4
C#C/N=C(\C)F.C=CC#CCCl -> C#CNC(C)(F)C(=C=C=C)CCl | 171 ± 4 | -41 ± 4
C#C/N=C(\C)F.C=CC#CCCl -> C=C=NC(C)(F)C(=C)C#CCCl | 228 ± 4 | -127 ± 4
C/N=C(\NC)C(N)=O -> CN/C(=[NH+]\C)C(=N)[O-] | 85 ± 2 | 60 ± 2
C/N=C(\NC)C(N)=O -> C/N=C(\NC)C(=N)O | 212 ± 2 | 70 ± 2
C/N=C(\NC)C(N)=O -> C/N=C1\N(C)C1(N)O | 251 ± 2 | 218 ± 2
C/N=C(\NC)C(N)=O -> C.C=NC(=N)C(N)=O | 324 ± 2 | 72 ± 2
C/N=C(\NC)C(N)=O -> C=N/C(NC)=C(\N)O | 397 ± 2 | 113 ± 2
C[C@@H](N[C@@H]1NO1)OCO -> CC(/[NH+]=C/O[NH-])OCO | 177 ± 3 | 77 ± 3
C[C@@H](N[C@@H]1NO1)OCO -> CC(NC(N)=O)OCO | 198 ± 9 | -341 ± 3
C[C@@H](N[C@@H]1NO1)OCO -> C=O.C[C@H](O)N[C@@H]1NO1 | 205 ± 3 | 73 ± 3
C[C@@H](N[C@@H]1NO1)OCO -> CC(N/C=N/O)OCO | 231 ± 3 | -66 ± 3
C[C@@H](N[C@@H]1NO1)OCO -> C/C=N/C1NO1.OCO | 250 ± 3 | 65 ± 3
C=C(OC(C)=O)C(C)CC -> CCC(C)C(=O)CC(C)=O | 217 ± 2 | -20 ± 2
C=C(OC(C)=O)C(C)CC -> C#CC(C)CC.CC(=O)O | 237 ± 2 | 108 ± 2
C=C(OC(C)=O)C(C)CC -> C=C=C(C)CC.CC(=O)O | 254 ± 2 | 99 ± 2
C=C(OC(C)=O)C(C)CC -> C=C(O)C(C)CC.C=C=O | 309 ± 2 | 139 ± 2
C=C(OC(C)=O)C(C)CC -> CC/C(C)=C1\CC(C)(O)O1 | 313 ± 2 | 68 ± 2
C=C(OC(C)=O)C(C)CC -> CC/C(C)=C1\COC(C)O1 | 354 ± 2 | 55 ± 2
C=C(OC(C)=O)C(C)CC -> CC/C(C)=C1/COC(C)O1 | 355 ± 2 | 56 ± 2
C=C(OC(C)=O)C(C)CC -> C=C(O)C(CC)CC(C)=O | 364 ± 2 | 21 ± 2
C[C@@]12C=C=CC[C@@H]1CC2 -> C#C/C=C(\C)CCC=C | 160 ± 2 | -41 ± 2
C[C@@]12C=C=CC[C@@H]1CC2 -> C=CCC=C=CC(=C)C | 212 ± 8 | -48 ± 2
C[C@@]12C=C=CC[C@@H]1CC2 -> C[C@@]12C=C3C[C@H]3[C@@H]1CC2 | 252 ± 2 | 48 ± 2
COC(C)=S.NC1N=CN1S -> CO[C@@](C)(S)N[C@H]1N=CN1S | 140 ± 3 | -8 ± 3
COC(C)=S.NC1N=CN1S -> CO[C@@](C)(S)[C@@H]1N=C(N)N1S | 156 ± 3 | -74 ± 3
C/C(N)=C\C(C)(S)CCl -> CC(=[NH2+])CC(C)([S-])CCl | 161 ± 3 | 114 ± 3
C/C(N)=C\C(C)(S)CCl -> CC(=N)/C=C(/C)CCl.S | 188 ± 3 | 54 ± 3
C/C(N)=C\C(C)(S)CCl -> C[C@@H](N)[C@@H]1S[C@@]1(C)CCl | 245 ± 3 | -17 ± 3
C/C(N)=C\C(C)(S)CCl -> CC(=N)CC(C)(S)CCl | 254 ± 3 | -40 ± 3
C[SiH](F)O[C]C1=C(Br)C1 -> C=C([C]Br)[C]O[SiH](C)F | 138 ± 3 | 116 ± 9
C#CC(=S)/C(O)=C(\S)CC -> C#C/C(S)=C(\O)C(=S)CC | 19 ± 3 | 2 ± 3
C#CC(=S)/C(O)=C(\S)CC -> CC/C(S)=C(\O)C=C=C=S | 324 ± 9 | -17 ± 3
C/C=C(\C)C(=O)CCCC -> CC#CC.CCCC[C]O | 425 ± 2 | 388 ± 2